Calculated reaction energies (gas phase, electronic energies; products apart; closed-shell steps only; machine-learned potential, ±2 kJ/mol)

{"reactant": "C=C(C)C(Cl)SCO", "reactions_kj_mol": [{"product": "CC(C)=CCl.OC=S", "reaction_energy": 24}, {"product": "CC1(C)OCSC1Cl", "reaction_energy": -52}, {"product": "C=C(C)C(S)Cl.C=O", "reaction_energy": 87, "type": "loss of formaldehyde"}, {"product": "C[C@H]1COCS[C@@H]1Cl", "reaction_energy": -44}]}

{"reactant": "CCC(=C=O)SCF", "reactions_kj_mol": [{"product": "O=CC1(SCF)CC1", "reaction_energy": 20}, {"product": "CCC#CO.FC=S", "reaction_energy": 205}, {"product": "CCC=C=O.FC=S", "reaction_energy": 81}, {"product": "C=C.OC#CSCF", "reaction_energy": 249, "type": "loss of ethylene"}]}

{"reactant": "CONC/C(C)=N/SC=O", "reactions_kj_mol": [{"product": "C/C(C=N)=N\\SC=O.CO", "reaction_energy": -97, "type": "loss of methanol"}, {"product": "CON/C=C(\\C)NSC=O", "reaction_energy": 33, "type": "[1,3] hydrogen shift"}]}